Calculated reaction energies (gas phase, no zero-point energy; relative to separate molecules; products apart, ions in contact; closed-shell steps only)

From C/N=C(/N)CS.CC(F)SC=O
* C[C@@H](F)S[C@H](O)N(C)/C(N)=C/S, ΔE -3.1 ± 0.8 kcal/mol
* C/N=C(/N)CSC=O.CC(F)S, ΔE -3.9 ± 0.8 kcal/mol
* C/N=C(\CS)N[C@@H](O)S[C@@H](C)F, ΔE -7.7 ± 0.8 kcal/mol
* C=N[C@@](N)(CS)[C@@H](O)S[C@@H](C)F, ΔE -3.9 ± 0.8 kcal/mol


From C/C(O)=C(/O)SCO
* C=O.CC(O)C(O)=S, ΔE +9.4 ± 0.6 kcal/mol
* C/C(O)=C(/[O-])[SH+]CO, ΔE +31.8 ± 0.6 kcal/mol


From C=C(N)CCCCC(N)=O
* C=C(N)CCCCC(=N)O, ΔE +12.1 ± 0.7 kcal/mol
* NC1=CCCCC(N)(O)C1, ΔE +9.1 ± 0.7 kcal/mol
* C=C(C)N.C=CCC(N)=O, ΔE +23.2 ± 0.7 kcal/mol
* CC(=N)CCCCC(N)=O, ΔE -4.6 ± 0.7 kcal/mol
* C=C(N)CCCC=C=O.N, ΔE +38.1 ± 0.7 kcal/mol
* C=C(N)CCCC.N=C=O, ΔE +16.5 ± 0.7 kcal/mol
* C=C(N)CC.C=CC(N)=O, ΔE +23.8 ± 0.7 kcal/mol


From COC[n+]1ccccc1
* C=O.C[n+]1ccccc1, ΔE +1.7 ± 0.6 kcal/mol
* COC=[N+]1C=CCC=C1, ΔE +18.8 ± 0.6 kcal/mol
* C=[N+]1C=CC=CC1OC, ΔE +37.1 ± 0.7 kcal/mol
* COC[NH+]1[C]C=CC=C1, ΔE +103.0 ± 2.1 kcal/mol


From FC(Br)(N=S)C1C=C1
* F/C(C1C=C1)=[N+](\[S-])Br, ΔE +10.7 ± 2.1 kcal/mol
* F/C(=N/SBr)C1C=C1, ΔE -26.3 ± 2.1 kcal/mol


From C=C=C=C(CO)SCCl
* C=CC#CCO.S=CCl, ΔE +15.4 ± 0.6 kcal/mol
* C=CC#CSCCl.C=O, ΔE +13.8 ± 0.6 kcal/mol
* C=C=CC(C=O)SCCl, ΔE -15.9 ± 0.6 kcal/mol
* CC#CC1(SCCl)CO1, ΔE +4.7 ± 0.6 kcal/mol
* C#CC#CCO.SCCl, ΔE +29.6 ± 0.6 kcal/mol
* C=C1OCC2[C-]1[S+]2CCl, ΔE +22.3 ± 0.6 kcal/mol
* C=C1C=C(SCCl)CO1, ΔE -36.5 ± 0.6 kcal/mol
* C=C=C=CSCCl.C=O, ΔE +19.9 ± 0.6 kcal/mol


From CCCCC(C)(C)C(C)[SiH3]
* CC(C)=CC[SiH3].CCCC, ΔE +15.8 ± 0.7 kcal/mol
* C.CCC/C=C(/C)C(C)[SiH3], ΔE +15.6 ± 0.7 kcal/mol


From C/C(=C\Cl)CF
* C=C(C)C(F)Cl, ΔE -1.6 ± 0.4 kcal/mol
* C[C@@]1(F)C[C@H]1Cl, ΔE +7.5 ± 0.4 kcal/mol
* C/C(=C\F)CCl, ΔE -0.8 ± 0.4 kcal/mol
* C/C(Cl)=C\CF, ΔE +0.7 ± 0.4 kcal/mol
* C=C=CCl.CF, ΔE +42.4 ± 0.4 kcal/mol